Isomers by computed energy, kcal/mol (gas phase, no zero-point energy; best shapes found; from a machine-learned potential)

isomer,energy
S/C=C1/C=CCO1,0
S=CC1=CCCO1,3 ± 1
C/C=C\C(=O)C=S,5 ± 1
[S-]/C=C1\CCC=[O+]1,32 ± 2
[S-]/C=C1\C=CC[OH+]1,59 ± 1

isomer,energy
C=C1OCC(O)C1=C,0
C#CC1(C)OCCO1,22 ± 1
C#CC1COCCO1,28 ± 1
CC1=C=COCCO1,32 ± 1
C#CC(=C)OCCO,33 ± 1
C1COC2=C(CO1)C2,50 ± 1
C#C[C-](C)/[O+]=C/CO,73 ± 1

isomer,energy
C/N=C1\O[C@H]2CCC[C@@H]12,0
CN=C=CCCCC=O,23 ± 1
CNC1=C2CCCC2O1,31 ± 1

isomer,energy
NC1=CCCC1=O,0
N=C(C=O)C1CC1,33 ± 1
NC(C=O)=C1CC1,41 ± 1
NC(=C=O)C1CC1,46 ± 1

isomer,energy
CC1ONC/C1=N/C=O,0
C=C1ONC/C1=N\CO,15 ± 1
C=C1ONC/C1=N/CO,17 ± 1
CC1=C(N2CO2)CNO1,58 ± 1

isomer,energy
C=C1COC1(C)NS,0
C[C@]12CON[C@@]1(C)S2,2 ± 1
C=C1CONC1(C)S,6 ± 1
C=C1CO[NH2+]C1(C)[S-],28 ± 1
C=C1[CH-]O[NH2+]C1(C)S,70 ± 1

isomer,energy
C=C(Cl)/C(N)=N/CC,0
CC/N=C1\NCC1Cl,11 ± 1
CCN=C=C(Cl)CN,22 ± 1
CCNC1=C(Cl)CN1,24 ± 1

isomer,energy
C=C(F)/C=C(/O)C1=CC1,0
C/C(F)=C/C(O)=C1C=C1,8 ± 1
C/C(F)=C\C(O)=C1C=C1,10 ± 1
CC(F)=C=C(O)C1=CC1,17 ± 1

isomer,energy
CC1=C(Cl)OCCN1C,0
C/C(Cl)=C1/OCCN1C,2 ± 1
C/C(=C\Cl)N(C)CC=O,4 ± 1
C=C1[C-](Cl)OCC[NH+]1C,63 ± 1
CC1=C(Cl)O[CH-]C[NH+]1C,67 ± 1

isomer,energy
CC(=O)C(=O)N(C)C,0
CN(C)C(=O)CC=O,3 ± 1
CN(C)C(=O)C1CO1,28 ± 1
CN(C)/C(O)=C1/CO1,64 ± 1
C[N+](C)=C1OCC1[O-],64 ± 1